Computed activation energies (gas phase, electronic energies; closed-shell steps only; machine-learned potential)

# CN=C1CCCC1

| product | barrier (kJ/mol) |
|---|---|
| C=NC1=CCCC1.[H][H] | 278 ± 2 |
| C=[NH+][C-]1CCCC1 | 304 ± 2 |
| CN[C@]12CC[C@H]1C2 | 371 ± 9 |
| C=CCC(=C)NC | 385 ± 9 |